[R]C[S-] ([1,2] hydrogen shift): calculated barriers for 51 substituents R (gas phase, no zero-point energy; closed-shell steps only; lowest routes found; from a machine-learned potential)

R = dimethylamino: CN(C)C[S-] → CN(C)[CH-]S

R,barrier / kcal/mol,reaction energy / kcal/mol
4-cyanophenyl,41.6 ± 0.7,12.5 ± 0.7
dimethylphosphino,55.1 ± 0.4,29.6 ± 0.3
difluoromethyl,58.9 ± 0.4,30.6 ± 0.3
4-aminophenyl,52.6 ± 0.7,25.3 ± 0.6
2-thienyl,50.2 ± 0.5,22.5 ± 0.5
methylthio,57.2 ± 0.3,32.5 ± 0.3
fluoro,68.8 ± 0.2,46.3 ± 0.2
methyl,66.2 ± 0.2,46.4 ± 0.2
methoxy,62.6 ± 0.3,47.0 ± 0.3
silyl,54.8 ± 0.2,28.0 ± 0.2
4-methoxyphenyl,52.2 ± 0.8,24.7 ± 0.7
cyclobutyl,65.1 ± 0.4,39.8 ± 0.4
trifluoromethyl,57.0 ± 0.4,30.5 ± 0.4
hydroxymethyl,65.3 ± 0.3,41.8 ± 0.3
vinyl,53.6 ± 0.3,25.2 ± 0.3
cyano,50.2 ± 0.3,21.1 ± 0.3
carbamoyl,51.5 ± 0.4,23.1 ± 0.3
4-(trifluoromethyl)phenyl,44.2 ± 0.9,15.5 ± 0.8
formyl,42.5 ± 0.3,12.3 ± 0.3
2-hydroxyethyl,63.3 ± 0.3,38.1 ± 0.3
methylsulfinyl,56.4 ± 0.4,28.9 ± 0.3
4-pyridyl,44.3 ± 0.6,15.7 ± 0.6
allyl,64.5 ± 0.4,41.6 ± 0.4
H,64.9 ± 0.2,41.9 ± 0.2
carboxy,57.5 ± 0.4,27.0 ± 0.3
isopropenyl,52.7 ± 0.4,25.9 ± 0.4
ethynyl,51.2 ± 0.3,22.7 ± 0.3
propynyl,53.4 ± 0.4,25.7 ± 0.4
dimethylamino,67.1 ± 0.4,43.5 ± 0.3
acetyl,44.2 ± 0.4,14.0 ± 0.4
4-methylphenyl,50.2 ± 0.7,22.6 ± 0.6
methoxycarbonyl,46.0 ± 0.5,15.6 ± 0.4
ethyl,65.0 ± 0.3,41.2 ± 0.3
methylsulfonyl,53.9 ± 0.5,23.5 ± 0.4
dihydroxyboryl,52.2 ± 0.4,25.0 ± 0.3
tert-butyl,64.7 ± 0.4,41.2 ± 0.4
phenoxy,64.7 ± 0.6,41.2 ± 0.6
trifluoromethoxy,64.1 ± 0.5,38.1 ± 0.5
isopropyl,65.0 ± 0.4,44.9 ± 0.3
benzyl,63.5 ± 0.6,38.8 ± 0.6
nitro,44.9 ± 0.4,13.8 ± 0.3
propargyl,66.1 ± 0.4,45.1 ± 0.3
cyanomethyl,65.0 ± 0.4,43.1 ± 0.4
2-furyl,52.6 ± 0.5,24.5 ± 0.5
chloro,65.2 ± 0.2,40.6 ± 0.2
4-fluorophenyl,51.1 ± 0.7,23.5 ± 0.6
methoxymethyl,63.8 ± 0.4,35.8 ± 0.4
phenyl,49.4 ± 0.6,21.7 ± 0.6
trimethylsilyl,55.3 ± 0.4,28.8 ± 0.4
4-chlorophenyl,48.1 ± 0.7,20.1 ± 0.6
cyclopropyl,63.4 ± 0.4,42.4 ± 0.4